Substituent effects on [R]c1cnco1, computed (electronic energies, gas phase; closed-shell steps only; lowest routes found; ±0.6 kcal/mol)

R = silyl: [SiH3]c1cnco1 → [C-]#[N+]/C=C(\O)[SiH3]

R,barrier relative to R = H / kcal/mol,reaction energy / kcal/mol
cyanomethyl,-1.5,26.8
trimethylsilyl,-1.1,30.1
dimethylphosphino,-1.0,28.9
fluoromethyl,-0.8,27.6
silyl,-0.6,30.6
trifluoromethyl,-0.3,28.7
hydroxymethyl,-0.2,26.9
H,0.0,28.1
methyl,0.1,26.9
tert-butyl,0.4,27.6
chloromethyl,0.6,28.0
difluoromethyl,0.6,28.8
acetyl,0.7,27.0
vinyl,1.1,27.4
dihydroxyboryl,1.3,31.0
cyano,1.7,30.6
isopropyl,1.8,27.1
isopropenyl,1.9,28.1
carboxy,2.3,27.5
aminomethyl,2.4,26.8
ethynyl,2.6,29.6
formyl,2.6,26.3
carbamoyl,4.7,27.4
(R = H: 67.6 kcal/mol)